Calculated reaction path (gas phase, no zero-point energy; ±3 kJ/mol)

O=[N+]([O-])OCCC(F)F → O=CCC(F)F.O=NO

14
reactant, positions in Å
C -0.645 -0.087 -0.463
C 0.750 0.340 -0.048
O 0.701 1.455 0.859
N 0.395 1.095 2.183
O 0.307 2.041 2.910
O 0.264 -0.079 2.430
C -0.606 -1.150 -1.527
F 0.081 -2.236 -1.085
F 0.052 -0.688 -2.626
H -1.190 0.769 -0.858
H -1.191 -0.482 0.392
H 1.305 0.746 -0.889
H 1.311 -0.475 0.399
H -1.592 -1.482 -1.845

14
transition state, 190 kJ/mol above the reactant
C -0.879 0.211 -0.696
C 0.439 0.762 -0.170
O 0.389 1.690 0.721
N 0.914 0.627 2.351
O 1.007 0.934 3.496
O 1.153 -0.493 1.871
C -0.709 -1.097 -1.415
F -0.123 -2.009 -0.588
F 0.124 -0.943 -2.480
H -1.328 0.927 -1.385
H -1.567 0.073 0.138
H 1.283 0.795 -0.868
H 0.880 -0.181 0.631
H -1.641 -1.528 -1.777

14
product, -84 kJ/mol relative to the reactant
C -0.787 0.650 -0.729
C 0.491 1.433 -0.511
O 0.502 2.466 0.108
N 0.339 -0.381 2.384
O 0.415 -0.033 3.500
O 1.085 -1.559 2.164
C -0.570 -0.670 -1.408
F 0.297 -1.442 -0.672
F 0.019 -0.490 -2.616
H -1.459 1.250 -1.344
H -1.266 0.495 0.237
H 1.415 1.021 -0.948
H 0.935 -1.720 1.222
H -1.475 -1.255 -1.554

Changing bonds at start, saddle and product (Å; atoms numbered as listed): C2–H13 1.09, 1.31, 3.63; O3–N4 1.41, 2.02, 3.65; O6–H13 2.32, 1.31, 0.97


O=[N+]([O-])OCCOc1ccccc1 → O=CCOc1ccccc1.O=NO

22
reactant, positions in Å
C -1.023 -0.463 -0.710
C -2.501 -0.290 -0.984
O -2.901 -1.035 -2.145
N -2.616 -0.386 -3.363
O -2.947 -1.032 -4.314
O -2.097 0.700 -3.312
O -0.793 0.218 0.505
C 0.493 0.255 0.965
C 1.564 -0.369 0.334
C 2.838 -0.260 0.893
C 3.046 0.454 2.062
C 1.961 1.071 2.685
C 0.691 0.974 2.144
H -0.428 -0.031 -1.517
H -0.784 -1.526 -0.616
H -2.763 0.757 -1.095
H -3.091 -0.736 -0.188
H 1.427 -0.931 -0.576
H 3.669 -0.745 0.399
H 4.035 0.534 2.486
H 2.107 1.631 3.598
H -0.160 1.446 2.613

22
transition state, 189 kJ/mol above the reactant
C -0.841 -0.725 -0.775
C -2.340 -0.747 -0.990
O -2.799 -1.378 -2.010
N -3.297 0.187 -3.182
O -3.756 0.239 -4.277
O -3.026 1.159 -2.455
O -0.597 0.240 0.228
C 0.648 0.254 0.792
C 1.734 -0.458 0.295
C 2.958 -0.383 0.958
C 3.104 0.393 2.098
C 2.009 1.112 2.578
C 0.787 1.046 1.931
H -0.333 -0.476 -1.711
H -0.503 -1.711 -0.445
H -2.597 0.463 -1.432
H -2.959 -0.727 -0.084
H 1.646 -1.062 -0.595
H 3.799 -0.941 0.573
H 4.054 0.442 2.608
H 2.109 1.722 3.465
H -0.073 1.590 2.293

22
product, -101 kJ/mol relative to the reactant
C -0.432 -0.353 -0.679
C -1.795 0.045 -1.169
O -2.310 -0.477 -2.130
N -4.819 0.038 -4.500
O -5.782 0.464 -5.023
O -4.740 0.454 -3.168
O -0.256 0.257 0.575
C 0.970 0.116 1.169
C 2.026 -0.592 0.609
C 3.241 -0.654 1.293
C 3.397 -0.028 2.519
C 2.324 0.669 3.073
C 1.114 0.743 2.405
H 0.304 0.001 -1.409
H -0.366 -1.443 -0.623
H -3.900 0.060 -2.862
H -2.285 0.860 -0.614
H 1.928 -1.092 -0.343
H 4.064 -1.198 0.853
H 4.341 -0.079 3.041
H 2.431 1.159 4.030
H 0.275 1.285 2.815

Bond lengths, start to saddle to product (Å; atoms in order): C2–H16 1.09, 1.31, 2.70; O3–N4 1.41, 2.02, 3.49; O6–H16 2.32, 1.31, 0.98